Calculated reactions (gas phase, no zero-point energy; reactants and products apart; ±0.6 kcal/mol)

CCC1=C[C@@H:1](N)[O:2][C@@H]1C → CC/C(=C/[C:1]N)C(C)[OH:2] (rearrangement): broken C1-O2, C1-H3; formed O2-H3; ΔE = +39.7 kcal/mol, barrier 52.0 kcal/mol

CCC1=C[C@@H:1]([NH2:2])[O:3][C@@H]1C → CC/C(=C/[CH:1]=[NH:2])C(C)[OH:3] (rearrangement): broken C1-O3, N2-H4; formed O3-H4; ΔE = +10.8 kcal/mol, barrier 59.2 kcal/mol

CCC1=C[C@@H](N)[O:1][C@@H:2]1[CH3:3] → CC/C(=C/C(N)[OH:1])[CH:2]=[CH2:3] (rearrangement): broken O1-C2, C3-H4; formed O1-H4; ΔE = +14.4 kcal/mol, barrier 72.7 kcal/mol

CCC1=C[C@@H:1](N)O[C@@H:2]1[CH3:3] → CCc1c[c:1](N)o[cH:2]1.[CH4:3] (loss of methane): broken C1-H4, C2-C3; formed C3-H4; ΔE = +6.5 kcal/mol, barrier 75.3 kcal/mol

F/[CH:2]=C(/Br)C#[N:1].FNC1[CH:3]=[N:4]1 → FN[C@H]1[C@@H:3]2[N:1]=C=C(Br)[C@@H:2](F)[N:4]12 ([4+2] cycloaddition): formed N1-C3, C2-N4; ΔE = +3.7 kcal/mol, barrier 23.8 kcal/mol

F[NH:3][CH:4]1N=[CH:5]1.N#C/[C:1](Br)=[CH:2]\F → N#C[C@@:1](Br)([C@@H:2](F)[NH:3]F)[C@H:5]1N=[CH:4]1 (two become one): broken N3-C4; formed C1-C5, C2-N3; ΔE = -28.1 kcal/mol, barrier 25.3 kcal/mol

F/C=C(/Br)[C:2]#[N:1].FN[CH:3]1N=[CH:4]1 → F/C=C(/Br)[C:2](=[NH:1])[CH:4]1N=[C:3]1NF (addition): broken C3-H5; formed N1-H5, C2-C4; ΔE = -14.9 kcal/mol, barrier 39.2 kcal/mol

CO[C@@H](C)[C@@:2](F)([NH:1]C)[Cl:3] → COC(C)/[C:2](F)=[N:1]/C.[ClH:3] (loss of hydrogen chloride): broken N1-H4, C2-Cl3; formed Cl3-H4; ΔE = +12.3 kcal/mol, barrier 18.9 kcal/mol

CN[C@@:1](F)([Cl:2])[C@H:3](C)OC → CN/[C:1](F)=[C:3](/C)OC.[ClH:2] (loss of hydrogen chloride): broken C1-Cl2, C3-H4; formed Cl2-H4; ΔE = +23.2 kcal/mol, barrier 28.1 kcal/mol

CO[C@@H](C)[C@:2](Cl)([NH:1]C)[F:3] → COC(C)/[C:2](Cl)=[N:1]/C.[FH:3] (loss of hydrogen fluoride): broken N1-H4, C2-F3; formed F3-H4; ΔE = +9.2 kcal/mol, barrier 41.9 kcal/mol

CN[C@@](F)(Cl)[C@H:1]([CH3:2])[O:3]C → CNC(F)(Cl)[CH:1]=[CH2:2].C[OH:3] (loss of methanol): broken C1-O3, C2-H4; formed O3-H4; ΔE = +21.9 kcal/mol, barrier 71.8 kcal/mol